Calculated reactions, lowest barriers found (electronic energies, gas phase; products apart)

C=C/C=N/C=C
  C=CC1CC=N1   barrier 172 ± 2 kJ/mol, ΔE 50 ± 2 kJ/mol  (ring closure (ring of 4))
  C1=CN=CCC1   barrier 223 ± 9 kJ/mol, ΔE -65 ± 2 kJ/mol  (ring closure (ring of 6))
  C=C[C]/N=C\C   barrier 263 ± 2 kJ/mol, ΔE 125 ± 2 kJ/mol  ([1,4] hydrogen shift)
  C=C=CNC=C   barrier 301 ± 2 kJ/mol, ΔE 86 ± 2 kJ/mol  ([1,3] hydrogen shift)
  C=C=N/C=C/C   barrier 401 ± 2 kJ/mol, ΔE 34 ± 2 kJ/mol  ([1,5] hydrogen shift)

C=C/C=N\C#N
  C1=NC=CCN=1   barrier 194 ± 2 kJ/mol, ΔE 135 ± 2 kJ/mol  (ring closure (ring of 6))
  C=C=CN=C=N   barrier 287 ± 2 kJ/mol, ΔE 100 ± 2 kJ/mol  ([1,5] hydrogen shift)
  N=C1C=CC=N1   barrier 326 ± 2 kJ/mol, ΔE -38 ± 2 kJ/mol

O=C(O)/N=C\C=C/F
  N=C/C=C\F.O=C=O   barrier 140 ± 2 kJ/mol, ΔE -30 ± 2 kJ/mol  (loss of carbon dioxide)
  OC(O)=NC=C=CF   barrier 178 ± 2 kJ/mol, ΔE 120 ± 2 kJ/mol  ([1,5] hydrogen shift)
  O=C=N/C=C\C(O)F   barrier 186 ± 2 kJ/mol, ΔE -11 ± 2 kJ/mol  ([1,5] shift of a group)
  O=C(O)N1C=CC1F   barrier 256 ± 3 kJ/mol, ΔE 44 ± 2 kJ/mol  (ring closure (ring of 4))
  O.O=C=NC=C=CF   barrier 269 ± 2 kJ/mol, ΔE 152 ± 2 kJ/mol  (loss of water)
  O=C1N=CC(CF)O1   barrier 314 ± 2 kJ/mol, ΔE -27 ± 2 kJ/mol